Computed activation energies (gas phase, no zero-point energy; relative to separate molecules; machine-learned potential)

{"reactant": "CC1=C2OCN(CC=C1)C2C", "reactions_kj_mol": [{"product": "C=[N+]1CC=CC(C)=C([O-])C1C", "barrier": 52, "error": 3, "type": "ring opening"}, {"product": "CC1=C[C@H]2CN3CO[C@@]12[C@@H]3C", "barrier": 182, "error": 3, "type": "ring closure (ring of 4)"}, {"product": "CC1=C[C@H]2C[C@H]3[C@@H]1OCN3C2", "barrier": 409, "error": 9}]}

{"reactant": "NC(=C=O)CO", "reactions_kj_mol": [{"product": "C=C(N)C(=O)O", "barrier": 173, "error": 2, "type": "[1,3] shift of a group"}, {"product": "C=O.NC#CO", "barrier": 209, "error": 2, "type": "loss of formaldehyde"}, {"product": "N/C(C=O)=C/O", "barrier": 225, "error": 2, "type": "[1,3] hydrogen shift"}, {"product": "NC1COC1=O", "barrier": 250, "error": 2}, {"product": "C=O.NC=C=O", "barrier": 262, "error": 2, "type": "loss of formaldehyde"}, {"product": "NC1CO1.[C-]#[O+]", "barrier": 266, "error": 2, "type": "loss of carbon monoxide"}, {"product": "N=CCO.[C-]#[O+]", "barrier": 312, "error": 2, "type": "loss of carbon monoxide"}, {"product": "CO.N=C=C=O", "barrier": 549, "error": 2, "type": "loss of methanol"}]}

{"reactant": "C/C([SiH3])=C(/C)SC=O", "reactions_kj_mol": [{"product": "C=C([SiH3])[C@]1(C)S[C@@H]1O", "barrier": 185, "error": 3}, {"product": "C/C([SiH3])=C(/C)OC=S", "barrier": 191, "error": 2, "type": "[1,3] shift of a group"}, {"product": "C=C([SiH3])C(C)=S.C=O", "barrier": 226, "error": 3, "type": "loss of formaldehyde"}, {"product": "C=C=C(C)[SiH3].OC=S", "barrier": 255, "error": 2}, {"product": "C/C=C(/C)[SiH3].O=C=S", "barrier": 298, "error": 2}]}

{"reactant": "C=C1NC1(Br)SCC", "reactions_kj_mol": [{"product": "Br.C=C1N=C1SCC", "barrier": 126, "error": 3, "type": "loss of hydrogen bromide"}, {"product": "C=[C-]/[NH+]=C(/Br)SCC", "barrier": 187, "error": 2, "type": "ring opening"}, {"product": "C=C(Br)C(=N)SCC", "barrier": 198, "error": 2}, {"product": "C=C=N.CCS[C]Br", "barrier": 210, "error": 2, "type": "retro-[2+1] cycloaddition"}, {"product": "C=C1N=C1Br.CCS", "barrier": 239, "error": 3}, {"product": "C=C=NC(Br)SCC", "barrier": 259, "error": 3}, {"product": "CC1=C(Br)N1.CC=S", "barrier": 272, "error": 9}, {"product": "CCS[C@]1(Br)[C@@H]2CN21", "barrier": 281, "error": 2}]}

{"reactant": "C[C@H]1NC(=C=S)[C@@H]1NO", "reactions_kj_mol": [{"product": "CC(/C=N/O)NC#CS", "barrier": 146, "error": 3}, {"product": "C/C=[NH+]\\C(=C=S)C=N.[OH-]", "barrier": 270, "error": 9, "type": "loss of hydroxide"}]}

{"reactant": "C=C1[C@H]2C(=S)[C@@H]12.CC1(C)C=C1S", "reactions_kj_mol": [{"product": "CC1(C)C(=S)[C@H]1[C@@]1(C)[C@H]2C(=S)[C@H]21", "barrier": 95, "error": 4, "type": "addition"}]}

{"reactant": "C/C=N\\C(C)=C=CN", "reactions_kj_mol": [{"product": "CC1=C=C[NH2+]C(C)[N-]1", "barrier": 170, "error": 2, "type": "ring closure (ring of 6)"}]}

{"reactant": "C=C[C@H]1N[C@@]1(C)CCC", "reactions_kj_mol": [{"product": "CCCC1(C)C=CCN1", "barrier": 213, "error": 9, "type": "[1,3] shift of a group"}, {"product": "C/C=C/N/C(C)=C/CC", "barrier": 243, "error": 3}, {"product": "C[C@H]1[C@H](C)C[C@]2(C)N[C@H]12", "barrier": 395, "error": 3}, {"product": "C[C@H]1CC[C@H]2N[C@@]2(C)C1", "barrier": 427, "error": 3}, {"product": "C=CC1N=C1C.CCC", "barrier": 434, "error": 3}]}